Calculated relative energies of isomers, kJ/mol (gas phase, electronic energies; best shapes found; machine-learned potential, ±3 kJ/mol)

CC1(C)S/C1=C/C=C\Cl < CC(C)(S)C#C/C=C\Cl < CC1(C)SC1=C=CCCl < CC1(S)CC1=C=CCCl
0, 58, 70, 130